Computed reactions, easiest found (gas phase, no zero-point energy; products apart; closed-shell steps only; machine-learned potential, ±0.02 eV)

{"reactant": "N=C=NCC(F)F", "reactions_ev": [{"product": "C=C(F)F.N#CN", "barrier": 2.86, "reaction_energy": 0.78}, {"product": "F.N=C=N/C=C/F", "barrier": 3.09, "reaction_energy": 0.9, "type": "loss of hydrogen fluoride"}, {"product": "N#CNCC(F)F", "barrier": 3.4, "reaction_energy": -0.14}, {"product": "N=C(F)N1CC1F", "barrier": 3.43, "reaction_energy": 0.7}, {"product": "N#C/N=C/C(F)F.[H][H]", "barrier": 3.59, "reaction_energy": 1.51, "type": "loss of hydrogen"}, {"product": "N=C=NC(F)CF", "barrier": 3.83, "reaction_energy": 0.21}, {"product": "C=NC#N.FCF", "barrier": 4.52, "reaction_energy": 1.05}]}


{"reactant": "CC(=S)[Si@](N)(O)[C@H](C)Cl", "reactions_ev": [{"product": "C=C[Si](N)(O)C(C)=S.Cl", "barrier": 2.13, "reaction_energy": 0.8, "type": "loss of hydrogen chloride"}, {"product": "CC(=S)[Si](N)=O.CCCl", "barrier": 2.82, "reaction_energy": 1.54}, {"product": "C/C=[S+]/[Si@](N)([O-])[C@H](C)Cl", "barrier": 2.86, "reaction_energy": 0.84}]}